Isomers, calculated energies in kJ/mol (gas phase, electronic energies; best shapes found; from a machine-learned potential)

COC(=N)C=N  0
C/N=C(\[O-])C=[NH2+]  46 ± 2
COC1=NC1N  125 ± 2
COC(=N)[C]N  135 ± 2
CO[C]/N=C/N  153 ± 2

---

CC(C)NC(=O)/C(Cl)=C\O  0
CC(C)NC(=O)C(Cl)C=O  21 ± 3
CC(C)N/C(O)=C(\Cl)C=O  26 ± 3
CC(C)/N=C1\O[C@@H](O)[C@H]1Cl  123 ± 3

---

Cc1nncc(O)c1S  0
C=C1N=NCC(O)=C1S  117 ± 3
CC1=C([S-])C(=[OH+])CN=N1  143 ± 3

---

C=N/C(C(=S)S)=C(\C)N  0
C=C(N)/C(=N\C)C(=S)S  34 ± 3
CC1(N)CN=C1C(=S)S  37 ± 3
C/N=C(/C(C)=[NH2+])C(=S)[S-]  43 ± 3
C=NC(C(C)=N)=C(S)S  50 ± 3
C=NC(C(C)=[NH2+])C(=S)[S-]  70 ± 3

---

CC1(N)CCCC1  0
C=CC(C)(N)CC  66 ± 2
CC[C@@]1(C)N[C@@H]1C  95 ± 2

---

C=CCCOC=O  0
CC1=CCOCO1  29 ± 1
C1=CCOCOC1  73 ± 1
C=CC1COCO1  78 ± 1
C=C/C=C\OCO  89 ± 1